Easiest reactions found, calculated (electronic energies, gas phase; relative to the pair in contact; products in contact; closed-shell steps only; machine-learned potential)

Reactant: NCC=C=O.[Br-]
Product: O=C1CCN1.[Br-]
Reaction energy: -15.4 ± 0.4 kcal/mol
Barrier: 41.3 ± 0.4 kcal/mol

Reactant: NCC=C=O.[Br-]
Product: NCC#CO.[Br-]
Reaction energy: 18.6 ± 0.5 kcal/mol
Barrier: 43.1 ± 0.4 kcal/mol

* * *

Reactant: CP(C)C=C=O.[Br-]
Product: CP(C)C#CO.[Br-]
Reaction energy: 17.4 ± 0.5 kcal/mol
Barrier: 34.3 ± 0.5 kcal/mol

Reactant: CP(C)C=C=O.[Br-]
Product: C/C([O-])=C\P(C)Br
Reaction energy: -6.7 ± 0.5 kcal/mol
Barrier: 40.2 ± 0.6 kcal/mol

Reactant: CP(C)C=C=O.[Br-]
Product: CP(C)/C([O-])=C\Br
Reaction energy: 30.2 ± 0.7 kcal/mol
Barrier: 69.4 ± 0.5 kcal/mol

Reactant: CP(C)C=C=O.[Br-]
Product: C/P=C\[C-]=O.CBr
Reaction energy: 58.9 ± 0.5 kcal/mol
Barrier: 83.7 ± 2.1 kcal/mol

* * *

Reactant: Cc1ccc(C=C=O)cc1.[Br-]
Product: C#C[O-].Cc1ccc(Br)cc1
Reaction energy: 53.3 ± 0.9 kcal/mol
Barrier: 78.1 ± 0.9 kcal/mol

* * *

Reactant: O=C=CCC(=O)O.[Br-]
Product: O=C1CCC(=O)O1.[Br-]
Reaction energy: -17.4 ± 0.6 kcal/mol
Barrier: 73.0 ± 0.6 kcal/mol

Reactant: O=C=CCC(=O)O.[Br-]
Product: O=C=CCBr.O=[C-]O
Reaction energy: 79.0 ± 0.8 kcal/mol
Barrier: 83.0 ± 0.7 kcal/mol

Reactant: O=C=CCC(=O)O.[Br-]
Product: C#C[O-].O=C(O)CBr
Reaction energy: 62.3 ± 0.7 kcal/mol
Barrier: 99.5 ± 0.7 kcal/mol